Reactions found by calculation (gas phase, electronic energies; reactants and products apart; machine-learned potential)

reactant: C(=C\[CH:1]=[CH2:2])/C1CC1.N[c:3]1cc[cH:4]cc1
product: N[C@:3]12C=C[C@H:4](C=C1)[CH2:2][C@@H:1]2/C=C/C1CC1
bonds: formed C1–C3, C2–C4
barrier: 35 ± 1 kcal/mol
reaction energy: 9 ± 1 kcal/mol

reactant: C(=C\[CH:1]=[CH2:2])/C1CC1.Nc1c[cH:3]cc[cH:4]1
product: NC1=C[C@@H:3]2C=C[C@H:4]1[CH2:2][C@@H:1]2/C=C/C1CC1
bonds: formed C1–C3, C2–C4
barrier: 37 ± 1 kcal/mol
reaction energy: 6 ± 1 kcal/mol

reactant: C(/C=[CH:1]/C1CC1)=[CH2:2].c1ccc([NH2:3])cc1
product: C(=C\[CH2:2][NH:3]c1ccccc1)/[CH2:1]C1CC1
bonds: broken N3–H4; formed C1–H4, C2–N3
barrier: 68 ± 1 kcal/mol
reaction energy: -13 ± 1 kcal/mol

reactant: C=C(C[OH:1])[C@H:2]1[C@@H](C)N[SiH2:3]1
product: C=C1C[O:1][SiH2:3]NC(C)[CH2:2]1
bonds: broken O1–H4, C2–Si3; formed O1–Si3, C2–H4
barrier: 34 ± 1 kcal/mol
reaction energy: -47 ± 1 kcal/mol

reactant: OCC(=[CH2:1])[C@@H:2]1[SiH2]N[C@@H:3]1[CH3:4]
product: OC/C([CH3:1])=[CH:2]/[SiH2]N[CH:3]=[CH2:4]
bonds: broken C2–C3, C4–H5; formed C1–H5
barrier: 44 ± 1 kcal/mol
reaction energy: -6 ± 1 kcal/mol

reactant: C[C@@H:4]1[C@H:2](C(CO)=[CH2:1])[SiH2][NH:3]1
product: C/[CH:4]=[N:3]/[SiH2]/[CH:2]=C(/CO)[CH3:1]
bonds: broken C2–C4, N3–H5; formed C1–H5
barrier: 48 ± 1 kcal/mol
reaction energy: -6 ± 1 kcal/mol

reactant: CN(C)[CH:4]=[CH2:3].FC(F)(F)C(=[CH2:1])[CH3:2]
product: CN(C)[CH2:4][CH2:3][CH2:1]C(C(F)(F)F)=[CH2:2]
bonds: broken C2–H5; formed C1–C3, H5–C4
barrier: 34 ± 1 kcal/mol
reaction energy: -18 ± 1 kcal/mol

reactant: CN(C)[CH:4]=[CH2:3].FC(F)(F)C(=[CH2:1])[CH3:2]
product: CN(C)[CH:4]([CH2:1]C(C(F)(F)F)=[CH2:2])[CH3:3]
bonds: broken C2–H5; formed C1–C4, H5–C3
barrier: 37 ± 1 kcal/mol
reaction energy: -17 ± 1 kcal/mol

reactant: C[C:2](C(F)(F)F)=[CH2:1].C[N:4](C=[CH2:3])[CH3:5]
product: C[C:2](C(F)(F)F)([CH2:1][CH2:3]/C=[N:4]\C)[CH3:5]
bonds: broken N4–C5; formed C1–C3, C2–C5
barrier: 73 ± 2 kcal/mol
reaction energy: -30 ± 1 kcal/mol

reactant: C=CN(C)[CH3:3].C[C:2](C(F)(F)F)=[CH2:1]
product: C=CN(C)[CH2:3][CH2:1][CH:2](C)C(F)(F)F
bonds: broken C3–H4; formed C1–C3, C2–H4
barrier: 88 ± 1 kcal/mol
reaction energy: -25 ± 1 kcal/mol

reactant: C=[CH:3]N(C)C.C[C:2](C(F)(F)F)=[CH2:1]
product: C=[C:3](N(C)C)[CH2:1][CH:2](C)C(F)(F)F
bonds: broken C3–H4; formed C1–C3, C2–H4
barrier: 93 ± 1 kcal/mol
reaction energy: -25 ± 1 kcal/mol

reactant: CO[CH:2](C(C)=[CH2:1])[C:3](C)=[NH:4]
product: CO[CH:2]=C(C)[CH3:1].C[C:3]#[N:4]
bonds: broken C2–C3, N4–H5; formed C1–H5
barrier: 44 ± 1 kcal/mol
reaction energy: 5 ± 1 kcal/mol

reactant: CC(=N)[CH:2](C(C)=[CH2:1])[O:3][CH3:4]
product: CC(=N)[CH:2]=C(C)[CH3:1].[O:3]=[CH2:4]
bonds: broken C2–O3, C4–H5; formed C1–H5
barrier: 52 ± 1 kcal/mol
reaction energy: 10 ± 1 kcal/mol

reactant: COC(C(=N)[CH3:3])[C:2](C)=[CH2:1]
product: COC1C(=N)[CH2:3][C:2]1(C)[CH3:1]
bonds: broken C3–H4; formed C1–H4, C2–C3
barrier: 68 ± 2 kcal/mol
reaction energy: 5 ± 1 kcal/mol

reactant: C=C(C)C(OC)C([CH3:1])=[NH:2]
product: C=C(C)C(OC)C(=[CH2:1])[NH2:2]
bonds: broken C1–H3; formed N2–H3
barrier: 71 ± 1 kcal/mol
reaction energy: 4 ± 1 kcal/mol

reactant: COC(C(=[CH2:1])[CH3:2])[C:3](C)=[NH:4]
product: CO[C@@H]1C(=[CH2:2])[CH2:1][NH:4][C@H:3]1C
bonds: broken C2–H5; formed C1–N4, C3–H5
barrier: 77 ± 2 kcal/mol
reaction energy: 3 ± 1 kcal/mol

reactant: COC(C(C)=[NH:3])[C:2](C)=[CH2:1]
product: CO[C@H]1C(C)=[N:3][CH2:1][C@@H:2]1C
bonds: broken N3–H4; formed C1–N3, C2–H4
barrier: 91 ± 1 kcal/mol
reaction energy: -12 ± 1 kcal/mol